Calculated reactions, lowest barriers found (electronic energies, gas phase; reactants and products apart; closed-shell steps only; machine-learned potential)

{
  "reactant": "CC1=C(F)NC1(C)C",
  "reactions_kcal_mol": [
    {
      "product": "CC(C)=C(C)C(=N)F",
      "barrier": 28.8,
      "reaction_energy": -20.3,
      "error": 0.6,
      "type": "ring opening"
    },
    {
      "product": "C/C(F)=C1/NC1(C)C",
      "barrier": 101.3,
      "reaction_energy": 11.8,
      "error": 0.6
    }
  ]
}
{
  "reactant": "C=C(C)C(CCS)COC",
  "reactions_kcal_mol": [
    {
      "product": "COCC1C[CH-][SH+]C1(C)C",
      "barrier": 59.3,
      "reaction_energy": 40.6,
      "error": 2.1
    },
    {
      "product": "COC[C@@H]1CCSC[C@@H]1C",
      "barrier": 62.6,
      "reaction_energy": -19.3,
      "error": 2.1
    },
    {
      "product": "C=C(C)C(C)COC.C=S",
      "barrier": 81.5,
      "reaction_energy": 26.8,
      "error": 0.7
    },
    {
      "product": "C.C=C(C)[C@@H]1CO[C@H](S)C1",
      "barrier": 103.5,
      "reaction_energy": -1.6,
      "error": 2.1,
      "type": "loss of methane"
    }
  ]
}
{
  "reactant": "CCC(=O)C#N.FC1C=CS1",
  "reactions_kcal_mol": [
    {
      "product": "CCC(=O)C(=N)C1C=C(F)S1",
      "barrier": 40.9,
      "reaction_energy": -16.8,
      "error": 0.8,
      "type": "addition"
    },
    {
      "product": "CCC1=C=N[C@@H]2[C@@H](F)S[C@@H]2O1",
      "barrier": 47.8,
      "reaction_energy": 26.4,
      "error": 0.8,
      "type": "[4+2] cycloaddition"
    }
  ]
}
{
  "reactant": "C=C=C1CC1.CC(=S)N=S",
  "reactions_kcal_mol": [
    {
      "product": "C=C1[S+](/N=C(/C)[S-])C12CC2",
      "barrier": -5.5,
      "reaction_energy": -31.1,
      "error": 0.7,
      "type": "[2+1] cycloaddition"
    },
    {
      "product": "C=C=C1C[S+](/N=C(/C)[S-])C1",
      "barrier": 19.4,
      "reaction_energy": -45.9,
      "error": 0.7
    },
    {
      "product": "C=C=C1CC1S/C(C)=N\\S",
      "barrier": 26.4,
      "reaction_energy": -37.1,
      "error": 2.1,
      "type": "addition"
    }
  ]
}
{
  "reactant": "SC#CC1=NC=NCO1",
  "reactions_kcal_mol": [
    {
      "product": "C=N/C=N\\C(=O)C#CS",
      "barrier": 20.7,
      "reaction_energy": 8.8,
      "error": 0.6,
      "type": "ring opening"
    },
    {
      "product": "SC#C[C@@]12N[C@@H]1N=CO2",
      "barrier": 62.2,
      "reaction_energy": 17.0,
      "error": 0.7
    }
  ]
}
{
  "reactant": "C/C(C#N)=C/C(C)C",
  "reactions_kcal_mol": [
    {
      "product": "CC(=C=N)C=C(C)C",
      "barrier": 67.2,
      "reaction_energy": 26.1,
      "error": 0.6,
      "type": "[1,5] hydrogen shift"
    },
    {
      "product": "CC1(C)CC1(C)C#N",
      "barrier": 68.2,
      "reaction_energy": 7.1,
      "error": 0.6
    },
    {
      "product": "C[C@H]1C[C@](C)(C#N)C1",
      "barrier": 77.1,
      "reaction_energy": 5.8,
      "error": 2.1
    },
    {
      "product": "C/C=C/C(C)=C=NC",
      "barrier": 78.2,
      "reaction_energy": 31.4,
      "error": 2.1,
      "type": "[1,5] shift of a group"
    }
  ]
}
{
  "reactant": "FCN1COCO1",
  "reactions_kcal_mol": [
    {
      "product": "OCOC/N=C/F",
      "barrier": 53.8,
      "reaction_energy": -31.9,
      "error": 2.1
    },
    {
      "product": "OCOC/N=C\\F",
      "barrier": 57.7,
      "reaction_energy": -30.2,
      "error": 2.1
    },
    {
      "product": "FC1NCOCO1",
      "barrier": 78.0,
      "reaction_energy": -39.4,
      "error": 0.5
    },
    {
      "product": "FC[NH+]1CO[CH-]O1",
      "barrier": 85.6,
      "reaction_energy": 78.6,
      "error": 0.5,
      "type": "hydrogen shift"
    }
  ]
}
{
  "reactant": "CCC(C)(C)OC(=O)F",
  "reactions_kcal_mol": [
    {
      "product": "C=C(C)CC.O=C(O)F",
      "barrier": 39.0,
      "reaction_energy": 18.6,
      "error": 0.6
    },
    {
      "product": "CC=C(C)C.O=C(O)F",
      "barrier": 39.9,
      "reaction_energy": 17.6,
      "error": 0.6
    },
    {
      "product": "CC1(C)CCC(O)(F)O1",
      "barrier": 84.8,
      "reaction_energy": 0.3,
      "error": 0.6
    },
    {
      "product": "C[C@@H]1C(C)(C)O[C@@]1(O)F",
      "barrier": 96.4,
      "reaction_energy": 15.8,
      "error": 0.6
    }
  ]
}